Isomers, calculated energies in kJ/mol (gas phase, no zero-point energy; best shapes found; ±3 kJ/mol)

isomer,energy
C=C1CC/C(=N/CC#CC)O1,0
C#CCCC(=O)NCC#CC,43
C=C1CC1C(=O)NCC#CC,61
C#CCC/C(O)=N\CC#CC,106
C#CCCC(=N)OC(C)=C=C,126

isomer,energy
O=C(Cc1ccc(F)cc1)NCCl,0
O=C1CC2(C=CC(F)=CC2)N1CCl,150
FC1=C[C@@H]2O/C(=N\CCl)C[C@H]2C=C1,194